Loss of carbon dioxide: 7 computed examples (electronic energies, gas phase; products apart; closed-shell steps only; ±0.7 kcal/mol)

(barrier, reaction energy; kcal/mol)
- CSCN(C(=O)O)C(=O)O → CSCN=C(O)O.O=C=O: 17.4, 14.7
- O=C1OCNSCO1 → C1NSCO1.O=C=O: 28.7, -10.2
- C[C@](O)(F)[C@@H](C=O)C(=O)O → CC(O)(F)/C=C\O.O=C=O: 35.6, -0.6
- C#CN(OC=O)C(=O)NC=C → C=C=NC(=O)NC=C.O=C=O: 40.8, -61.2
- CCC1(Br)COC(=O)O1 → CCC(Br)C=O.O=C=O: 68.5, -2.9
- NCC(C=O)CC(=O)O → CC(C=O)CN.O=C=O: 76.6, -5.2
- C[C@](O)(F)[C@@H](C=O)C(=O)O → CC(O)(F)CC=O.O=C=O: 79.2, -8.2